Calculated reaction energies (gas phase, no zero-point energy; relative to separate molecules; products apart, ions in contact; closed-shell steps only)

reactant: C[C+](C)CC=O
product: C=C(C)CC=[OH+]
reaction energy: -6 ± 1 kcal/mol

reactant: C[C+](C)CC=O
product: CC1CC=[O+]C1
reaction energy: -20 ± 1 kcal/mol

reactant: C[C+](C)CC=O
product: CC(C)CC#[O+]
reaction energy: -19 ± 1 kcal/mol

reactant: O=C1CCC2=C1CS2
product: C=C1C(=O)CCC1=S
reaction energy: -8 ± 1 kcal/mol

reactant: O=C1CCC2=C1CS2
product: OC1=CCC2=C1CS2
reaction energy: 19 ± 1 kcal/mol

reactant: O=C1CCC2=C1CS2
product: O=C1CC=CC12CS2
reaction energy: -6 ± 1 kcal/mol

reactant: O=C1CCC2=C1CS2
product: C/C=C1/SCC1=C=O
reaction energy: 18 ± 1 kcal/mol

reactant: CCC1=C2C(CO)=[PH]12
product: CCC(=P)C#CCO
reaction energy: -37 ± 1 kcal/mol

reactant: CCC1=C2C(CO)=[PH]12
product: CCC#CC(=P)CO
reaction energy: -39 ± 1 kcal/mol

reactant: CCC1=C2C(CO)=[PH]12
product: CCC1=C2C(CO)P12
reaction energy: -15 ± 1 kcal/mol

reactant: CCC1=C2C(CO)=[PH]12
product: CCC1C2=C(CO)P21
reaction energy: -15 ± 1 kcal/mol

reactant: CCC1=C2C(CO)=[PH]12
product: C=O.CCC1C2=C=[PH]21
reaction energy: 14 ± 1 kcal/mol

reactant: C=C1CNC2=COC12
product: C=C1C=C(C=O)NC1
reaction energy: -56 ± 1 kcal/mol

reactant: CC1=CCNN1.CPC=C=O
product: CPCC(=O)C1CNN=C1C
reaction energy: -37 ± 1 kcal/mol

reactant: C=C(ON)ON(C)C
product: C=NC.CC(=O)ON
reaction energy: -46 ± 1 kcal/mol

reactant: C=C(ON)ON(C)C
product: C#CON.CN(C)O
reaction energy: 47 ± 1 kcal/mol

reactant: CC(=O)/C=C(\[O-])Cc1ccc(F)cc1
product: CC(=O)[C@@H]1C(=O)CC2=C[CH-]C(F)=C[C@H]21
reaction energy: 39 ± 1 kcal/mol

reactant: CC(=O)/C=C(\[O-])Cc1ccc(F)cc1
product: CC(=O)[C@@H]1C(=O)CC2=C[C@H]1C(F)=C[CH-]2
reaction energy: 77 ± 1 kcal/mol

reactant: O=NC(=O)C(Br)(Br)ON[SiH3]
product: O=CC(Br)(Br)ON[SiH2]N=O
reaction energy: -9 ± 2 kcal/mol

reactant: O=NC(=O)C(Br)(Br)ON[SiH3]
product: BrC1(Br)ON[SiH2]OC12NO2
reaction energy: -46 ± 2 kcal/mol

reactant: O=NC(=O)C(Br)(Br)ON[SiH3]
product: OC1=NO[SiH2]NOC1(Br)Br
reaction energy: -57 ± 2 kcal/mol

reactant: C=C=NCCN.CN(O)SS
product: C=C[N-]CCN.C=[N+](O)SS
reaction energy: 50 ± 2 kcal/mol

reactant: C=C=C1[C@@H](NC)[C@]1(C)NC
product: C=C(NC)C(C#CC)NC
reaction energy: -22 ± 1 kcal/mol

reactant: C=C=C1[C@@H](NC)[C@]1(C)NC
product: CC#CC(C)(/C=N/C)NC
reaction energy: -24 ± 1 kcal/mol

reactant: CC1CCCC(=O)N1
product: CC1CCCC(O)=N1
reaction energy: 10 ± 1 kcal/mol

reactant: CC1CCCC(=O)N1
product: C=CCCCC(=N)O
reaction energy: 28 ± 1 kcal/mol

reactant: CC1CCCC(=O)N1
product: CC(=N)CCCC=O
reaction energy: 30 ± 1 kcal/mol

reactant: CC1CCCC(=O)N1
product: C/C=C\CCC(=N)O
reaction energy: 28 ± 1 kcal/mol

reactant: CC1CCCC(=O)N1
product: C=CCCCC(N)=O
reaction energy: 18 ± 1 kcal/mol

reactant: CC1CCCC(=O)N1
product: C/C=C\CCC(N)=O
reaction energy: 16 ± 1 kcal/mol

reactant: CC1CCCC(=O)N1
product: CCCC(C)N=C=O
reaction energy: 13 ± 1 kcal/mol

reactant: CC1CCCC(=O)N1
product: C/C=N/C(=O)CCC
reaction energy: 23 ± 1 kcal/mol

reactant: CC1CCCC(=O)N1
product: C/C=N\C(=O)CCC
reaction energy: 25 ± 1 kcal/mol

reactant: CN(C=N)/C(Cl)=N/CF
product: C#N.C/N=C(\Cl)NCF
reaction energy: 9 ± 1 kcal/mol

reactant: CN(C=N)/C(Cl)=N/CF
product: CCl.N=CN=C=NCF
reaction energy: 23 ± 1 kcal/mol